Calculated relative energies of isomers, kcal/mol (gas phase, electronic energies; best shapes found; ±0.8 kcal/mol)

| isomer | energy |
|---|---|
| C/C=C1\N[C@@H](C)P[C@H](C)P1S | 0.0 |
| C/C=C1\[NH2+][C@@H](C)P[C@H](C)P1[S-] | 11.4 |
| C/C=N/C(=C\C)P(S)C(C)P | 14.4 |
| C=CPC(C)P(S)C(=N)CC | 14.9 |
| C=CPC(C)N/C(CC)=P\S | 18.0 |

| isomer | energy |
|---|---|
| CS(=O)C(O)CC(=O)CC=O | 0.0 |
| C[S+](O)C(O)CC(=O)/C=C\[O-] | 27.1 |
| C[S+](O)[C-](O)CC(=O)CC=O | 32.3 |
| C[S+]1OC(O)(CC=O)C[C-]1O | 50.4 |